Isomers, calculated energies in kJ/mol (gas phase, no zero-point energy; best shapes found)

| isomer | energy |
|---|---|
| C=C(O)/C(C)=N/CC | 0 |
| C=C(O)[C@]1(C)N[C@@H]1C | 52 ± 2 |
| C=C(O)[C-](C)/[NH+]=C/C | 122 ± 2 |

| isomer | energy |
|---|---|
| C[C@@]1(N)[C@@H](N)CO[C@H]1S | 0 |
| C[C@@H](N)[C@@H](N)COC=S | 26 ± 3 |
| C[C@](N)(C=S)[C@@H](N)CO | 30 ± 3 |

| isomer | energy |
|---|---|
| O[C@@H](Cc1ccc(C(F)(F)F)cc1)[C@H](O)[SiH3] | 0 |
| O[C@H]([SiH3])[C@@H]1CC2=CC=C(C(F)(F)F)C[C@H]2O1 | 94 ± 5 |
| O[C@H]([SiH3])[C@@H]1C[C@H]2C=CC(C(F)(F)F)=C[C@@H]2O1 | 124 ± 5 |

| isomer | energy |
|---|---|
| C=N[C@]12C[C@H]1[C]N(C)[C@@H]2O | 0 |
| C#CN(C)C(O)C(=C)N=C | 17 ± 3 |
| C#CN(C)C(O)C1=NCC1 | 19 ± 3 |

| isomer | energy |
|---|---|
| CSC(=O)/C(=N/S)NC(=N)O | 0 |
| CSC(=O)C(N)(N=S)NC=O | 75 ± 9 |
| CSC(=O)[C@@]1(N=S)N[C@@H](O)N1 | 179 ± 9 |

| isomer | energy |
|---|---|
| O=C([O-])CC(=O)C(F)F | 0 |
| O=C1C[C@]([O-])(F)[C@H](F)O1 | 13 ± 3 |
| C=C([O-])OC(=O)C(F)F | 88 ± 3 |
| O=C(O)CC([O-])=C(F)F | 100 ± 3 |
| [O-]C1=CC(O)(C(F)F)O1 | 137 ± 3 |